Loss of hydrogen chloride, calculated (gas phase, electronic energies; products apart; closed-shell steps only)

(barrier, reaction energy; kcal/mol)
- CC(Cl)CCl → C=C(C)Cl.Cl: 66.5 ± 0.3, 18.0 ± 0.3
- CC#CC(C)Cl → C=CC#CC.Cl: 54.1 ± 0.4, 16.2 ± 0.4
- CC(S)Cl → CC=S.Cl: 42.0 ± 0.3, 15.8 ± 0.3
- CC(=O)C(C)Cl → C=CC(C)=O.Cl: 60.3 ± 0.4, 17.9 ± 0.4
- FCC(Cl)CBr → Cl.FC/C=C/Br: 65.0 ± 0.4, 20.6 ± 0.4
- CC(C)C[C@@H](Cl)[C@H]1CO1 → CC(C)/C=C/C1CO1.Cl: 56.0 ± 0.6, 17.8 ± 0.6
- OCC(Cl)CF → Cl.OC/C=C\F: 60.4 ± 0.4, 20.6 ± 0.4
- CC(Cl)C(C)(C)C → C=C(C)C(C)C.Cl: 71.5 ± 0.5, 20.1 ± 0.5
- C=CCC(C)Cl → C=C/C=C\C.Cl: 55.1 ± 0.4, 16.4 ± 0.4
- N#CCCC(Cl)c1ccncc1 → Cl.N#CC/C=C/c1ccncc1: 59.1 ± 0.8, 16.7 ± 0.8
- CC(C)C(Cl)CC#N → CC(C)/C=C/C#N.Cl: 57.8 ± 0.6, 17.6 ± 0.6
- COCC(Cl)CC(F)F → COC/C=C\C(F)F.Cl: 63.6 ± 0.6, 23.9 ± 0.6
- CCC(CC)C(CCl)OC → C=C(OC)C(CC)CC.Cl: 63.4 ± 0.7, 11.1 ± 0.7
- ClCC(Cl)c1ccco1 → Cl.Cl/C=C/c1ccco1: 52.0 ± 0.7, 14.8 ± 0.6
- CP(C)C(Cl)CCCl → C=CC(Cl)P(C)C.Cl: 62.9 ± 0.6, 20.5 ± 0.6
- C/C=C/C(N)(Cl)/N=C(\F)Br → C/C=C/C(=N)/N=C(\F)Br.Cl: 18.8 ± 0.7, 8.2 ± 0.7
- CC#CC(Cl)CCC(C)=O → CC#C/C=C\CC(C)=O.Cl: 53.3 ± 0.7, 14.4 ± 0.7
- C=C(C)CC(O)Cl → C=C(C)CC=O.Cl: 33.2 ± 0.5, 11.2 ± 0.5
- C=C=C1OC(Cl)CP1 → C=C=C=PCC=O.Cl: 52.8 ± 0.6, 20.8 ± 0.6
- FCCC(Cl)Br → Cl.FC/C=C/Br: 63.6 ± 0.4, 19.0 ± 0.4
- CC(Cl)(CBr)CCN → C=C(CBr)CCN.Cl: 57.4 ± 0.6, 18.9 ± 0.6
- CC(=O)NC(C)Cl → C/C=N/C(C)=O.Cl: 33.6 ± 0.5, 24.0 ± 0.5
- C=COCC(Cl)(Cl)C(C)CC → C=CO/C=C(/Cl)C(C)CC.Cl: 52.2 ± 0.8, 13.3 ± 0.8
- N=C1OCCNC1CCCl → C=CC1NCCOC1=N.Cl: 63.0 ± 0.7, 20.4 ± 0.7
- OCCC(Cl)CO → Cl.OC/C=C\CO: 63.5 ± 0.5, 22.1 ± 0.5